[1,3] hydrogen shift: 8 computed examples (gas phase, no zero-point energy; closed-shell steps only; machine-learned potential, ±3 kJ/mol)

(barrier, reaction energy; kJ/mol)
CC(OC(O)=S)SCO → CC(OC(=O)S)SCO: 112, -38
CC(O)N(C(O)=S)P(C)NO → CC(O)[NH+](C(=O)[S-])P(C)NO: 159, 32
CCNC(C)(C)PN → CC[NH2+]C(C)(C)[P-]N: 185, 142
CC(/C=C(\N)O)N(C)CO → CC(CC(N)=O)N(C)CO: 179, -92
CS[C@@H]1[C@@H]2[C@@H](C(=O)O)[C@H]12 → CS[C@H]1[C@H]2C(=C(O)O)[C@@H]12: 353, 161
CC(=O)C[C@@H]1[C@H]2[C@H](CC#N)[C@@H]12 → C=C(O)C[C@@H]1[C@H]2[C@H](CC#N)[C@@H]12: 288, 46
O=CC(O)=C=S → O=C=C(O)C=S: 155, -8
CC(=O)O[Si](C)(N)[SiH3] → C=C(O)O[Si](C)(N)[SiH3]: 307, 111